Addition: 15 computed examples (gas phase, no zero-point energy; relative to separate molecules; closed-shell steps only; ±0.7 kcal/mol)

barrier, reaction energy in kcal/mol
BO.C=CC(F)F>>CC(BO)C(F)F  14  -37
Br.C=CCc1ccccc1>>C=CC[C@@H]1C=C[C@@H](Br)C=C1  39  15
Br.C=COc1ccccc1>>C=COC1=CC=CCC1Br  41  11
C=CCC#N.Cl>>N#CCCCCl  45  -20
C=Cc1ccc(C)cc1.Cl>>C=CC1=CC=C(C)CC1Cl  45  11
C=Cc1ccc(Cl)cc1.CN>>CNCCc1ccc(Cl)cc1  45  -18
C#CC=C.c1ccoc1>>C=C=C=CC1C=COC1  46  2
C=Cc1ccco1.c1ccncc1>>C1=CO/C(=C/Cc2cccnc2)C1  50  -6
C=C[Si](C)(C)C.c1ccoc1>>C=C(C1C=CCO1)[Si](C)(C)C  53  -5
C=Cc1ccco1.CBC>>CB(C)C/C=C1/CC=CO1  54  -16
C=CC1CC1.CO>>COCCC1CC1  57  -16
C=Cc1ccncc1.N>>C/C=C1/C=CN=CC1N  61  15
C=Cc1ccc(C)cc1.CO>>C=CC1=CC=C(C)C(OC)C1  68  14
C=CC(C)(C)C.C=P>>C=CC(C)(C)CPC  72  -27
C=Cc1ccco1.CNC>>C/C=C1\OC=CC1N(C)C  73  -3